Calculated reaction energies (electronic energies, gas phase; reactants and products apart; machine-learned potential)

# N#C[C@]1(N)S[C@H]1N

| product | reaction energy (kcal/mol) | kind |
|---|---|---|
| N#CC(N)(S)C=N | +4.8 ± 0.5 |  |
| N#CC(=N)C(N)S | +2.6 ± 0.5 |  |
| N#C/C(N)=C(/N)S | -7.5 ± 0.5 |  |
| N#CC(N)C(N)=S | -13.9 ± 0.5 |  |
| N=C=C(N)C(N)=S | +4.9 ± 0.5 |  |
| N=C1C=NSC1N | +1.8 ± 0.5 |  |

# C=C/C(N)=C/C.N=C1NC1(N)Br

| product | reaction energy (kcal/mol) | kind |
|---|---|---|
| C=CC(=N)CC.NC1=NC1(N)Br | -10.8 ± 0.8 |  |
| C=CC(N)(C=C)N[C@H]1N[C@@]1(N)Br | -13.4 ± 0.8 | addition |

# O=C=NN=S.OC1=NS1

| product | reaction energy (kcal/mol) | kind |
|---|---|---|
| O=C=[N+]=NS/N=C(\O)[S-] | -47.1 ± 0.7 |  |
| O=C=NN1SSN=C1O | -55.8 ± 0.7 |  |
| O=C(NN=S)N1SC1=O | -39.9 ± 0.7 | addition |

# CC1=C2[SiH2]C2=CCO1

| product | reaction energy (kcal/mol) | kind |
|---|---|---|
| C=CC1=C(C(C)=O)[SiH2]1 | -12.3 ± 0.6 | ring opening |
| CC1OC=CC2=C1[SiH2]2 | -7.3 ± 0.6 | [1,5] hydrogen shift |
| C[C@]12OC=C[C@]13[SiH2][C@H]23 | -3.2 ± 0.6 |  |
| C=C1OCCC2=C1[SiH2]2 | -6.8 ± 0.6 | [1,5] hydrogen shift |
| C=C1OCC=C=C1[SiH3] | +17.4 ± 0.6 |  |
| C[C@]12O[C@H]1CC1=C2[SiH2]1 | +7.9 ± 0.6 |  |

# O=C1COCC2(CO2)O1

| product | reaction energy (kcal/mol) | kind |
|---|---|---|
| O=CC1COCC(=O)O1 | -16.0 ± 0.4 |  |
| O=C1COCC(=O)OC1 | -14.5 ± 0.4 |  |
| O=C1COC=C(CO)O1 | -11.7 ± 0.4 |  |
| O=C1COC2(COC2)O1 | -5.2 ± 0.4 |  |
| OC1=COCC2(CO2)O1 | +20.0 ± 0.4 | [1,3] hydrogen shift |
| O=C(O)CO/C=C1/CO1 | +20.5 ± 0.4 |  |

# CC[C@H]1N[C@H]1Cl.[C-]#[N+]C(=O)F

| product | reaction energy (kcal/mol) | kind |
|---|---|---|
| CC[C@@H]1[C@H](Cl)N1[C]/N=C(\O)F | +6.9 ± 0.8 | addition |

# C=C1SC2=C1C2(C)Cl

| product | reaction energy (kcal/mol) | kind |
|---|---|---|
| C=C=C1C(=S)C1(C)Cl | -29.0 ± 0.7 | ring opening |

# O=C1COCC1(O)S

| product | reaction energy (kcal/mol) | kind |
|---|---|---|
| O[C@]12COC[C@@]1(O)S2 | +7.9 ± 0.6 |  |
| O.O=C1COCC1=S | +16.1 ± 0.6 | loss of water |
| O=C1COCC1=O.S | +18.9 ± 0.6 | loss of hydrogen sulfide |
| O=C1COC=C1O.S | +10.8 ± 0.6 | loss of hydrogen sulfide |
| OC1=COCC1(O)S | +10.9 ± 0.6 |  |
| COCC(=O)C(O)=S | +5.5 ± 0.6 |  |
| C=C(O)C(O)(S)C=O | +8.2 ± 0.6 |  |